Calculated reactions, lowest barriers found (electronic energies, gas phase; reactants and products apart; closed-shell steps only; from a machine-learned potential)

{"reactant": "O[C@@H]1NN[C@H]1Cl", "reactions_kcal_mol": [{"product": "NNC(Cl)C=O", "barrier": 42.7, "reaction_energy": -12.7, "error": 0.5}, {"product": "OC1[NH2+]N[C-]1Cl", "barrier": 76.2, "reaction_energy": 57.5, "error": 0.4, "type": "hydrogen shift"}]}


{"reactant": "C[C@@H]1C[C@@H](O)[C@H]1O", "reactions_kcal_mol": [{"product": "CC(C=O)CCO", "barrier": 76.7, "reaction_energy": -9.9, "error": 0.3}, {"product": "CC(CO)CC=O", "barrier": 78.0, "reaction_energy": -10.5, "error": 0.3}, {"product": "CCCC(O)C=O", "barrier": 81.4, "reaction_energy": -11.0, "error": 0.3}]}


{"reactant": "O=C1CSC(O)(O)C1", "reactions_kcal_mol": [{"product": "O=C(O)CC(=O)CS", "barrier": 34.8, "reaction_energy": -7.6, "error": 0.6}, {"product": "O.O=C1CSC(=O)C1", "barrier": 42.1, "reaction_energy": 0.8, "error": 0.6, "type": "loss of water"}, {"product": "C=C(O)CSC(=O)O", "barrier": 45.5, "reaction_energy": -1.5, "error": 0.6}, {"product": "O=C(C=C(O)O)CS", "barrier": 63.4, "reaction_energy": -0.3, "error": 0.6}, {"product": "CC(=O)CSC(=O)O", "barrier": 73.3, "reaction_energy": -10.2, "error": 0.6}]}


{"reactant": "CC[C@@](C)(O)C1=C[C@H]1C", "reactions_kcal_mol": [{"product": "CC[C@@]1(C)O[C@]12C[C@H]2C", "barrier": 66.6, "reaction_energy": -7.5, "error": 0.4}, {"product": "C=C(CC)C1=CC1C.O", "barrier": 67.7, "reaction_energy": 11.4, "error": 0.4, "type": "loss of water"}, {"product": "CC.CC(=O)C1=CC1C", "barrier": 89.4, "reaction_energy": 11.7, "error": 0.4, "type": "loss of ethane"}]}


{"reactant": "C[C@@H]1CP[C@](O)([SiH3])C1", "reactions_kcal_mol": [{"product": "CC1CP=C([SiH3])C1.O", "barrier": 51.6, "reaction_energy": 4.3, "error": 0.6, "type": "loss of water"}, {"product": "CC(CP)CC(=O)[SiH3]", "barrier": 52.0, "reaction_energy": 12.5, "error": 0.6}, {"product": "C[C@@H]1CP[SiH2][C@@H](O)C1", "barrier": 57.7, "reaction_energy": -9.6, "error": 0.6}, {"product": "CC1C=C([SiH3])PC1.O", "barrier": 66.5, "reaction_energy": 4.7, "error": 0.6, "type": "loss of water"}, {"product": "CC1CP=C(O)C1.[SiH4]", "barrier": 86.2, "reaction_energy": 18.5, "error": 0.6}, {"product": "CC(C)CPC(=O)[SiH3]", "barrier": 87.2, "reaction_energy": 9.9, "error": 0.6}]}


{"reactant": "S=NC1C=NC1=S", "reactions_kcal_mol": [{"product": "S=C=N/C=C/N=S", "barrier": 13.7, "reaction_energy": -33.1, "error": 2.1, "type": "ring opening"}, {"product": "S=C=NC1C=NS1", "barrier": 14.8, "reaction_energy": -38.4, "error": 2.1, "type": "[2,6] sigmatropic shift"}, {"product": "S=c1nccns1", "barrier": 23.2, "reaction_energy": -53.4, "error": 2.1, "type": "[1,3] shift of a group"}, {"product": "S=C1N=C/C1=N/S", "barrier": 41.6, "reaction_energy": -19.5, "error": 2.1, "type": "[1,3] hydrogen shift"}]}


{"reactant": "CC1N=CCC=C1N", "reactions_kcal_mol": [{"product": "C[C@@H]1N2CC=C[C@]12N", "barrier": 57.2, "reaction_energy": 21.1, "error": 0.6}, {"product": "C.Nc1cccnc1", "barrier": 66.3, "reaction_energy": -10.5, "error": 0.6, "type": "loss of methane"}, {"product": "CC1N=CCCC1=N", "barrier": 67.3, "reaction_energy": -0.5, "error": 0.6, "type": "[1,3] hydrogen shift"}, {"product": "CC1N[C]CC=C1N", "barrier": 80.0, "reaction_energy": 35.7, "error": 0.6, "type": "[1,2] hydrogen shift"}, {"product": "C[C@@H]1N[C@@H]2C[C@@H]2C1=N", "barrier": 85.4, "reaction_energy": 16.1, "error": 0.6}]}


{"reactant": "N#CC#CC1CC1", "reactions_kcal_mol": [{"product": "C/C=C/C#CC#N", "barrier": 60.7, "reaction_energy": -9.3, "error": 2.1}, {"product": "C=CCC#CC#N", "barrier": 62.2, "reaction_energy": -4.1, "error": 0.5}, {"product": "N=C=C=C1[C@H]2C[C@@H]12", "barrier": 97.3, "reaction_energy": 48.0, "error": 0.5}]}


{"reactant": "BC/C(=C/C)C(=O)CC", "reactions_kcal_mol": [{"product": "CCC(=O)C1(CC)BC1", "barrier": 18.8, "reaction_energy": 7.6, "error": 0.7}, {"product": "C=CC1(C(=[OH+])CC)[BH2-]C1", "barrier": 32.5, "reaction_energy": 6.3, "error": 0.7}, {"product": "B/C=C1\\[C@@H](C)[C@@]1(O)CC", "barrier": 47.9, "reaction_energy": 28.3, "error": 0.6}]}


{"reactant": "NC[C@@H]1CNC(=O)[C@H]1SCO", "reactions_kcal_mol": [{"product": "NC[C@@H]1CN=C(O)[C@H]1SCO", "barrier": 53.4, "reaction_energy": 14.7, "error": 0.8, "type": "[1,3] hydrogen shift"}, {"product": "C=O.NC[C@@H]1CNC(=O)[C@H]1S", "barrier": 58.8, "reaction_energy": 23.2, "error": 0.8, "type": "loss of formaldehyde"}, {"product": "OCS[C@H]1[C@H]2CN[C@]1(O)NC2", "barrier": 60.7, "reaction_energy": 22.5, "error": 0.8}, {"product": "C=C(CN)C(SCO)C(N)=O", "barrier": 96.8, "reaction_energy": 14.7, "error": 0.8}, {"product": "N=C[C@@H](CN)[C@@H](C=O)SCO", "barrier": 97.8, "reaction_energy": 32.9, "error": 0.8}]}


{"reactant": "CC#CN(C)C(=O)/C=C\\N", "reactions_kcal_mol": [{"product": "CC#CN(C)/C(O)=C/C=N", "barrier": 15.8, "reaction_energy": 15.3, "error": 0.7, "type": "[1,5] hydrogen shift"}, {"product": "CC1=C=[N+](C)C([O-])=CC1N", "barrier": 58.9, "reaction_energy": 44.5, "error": 2.1, "type": "ring closure (ring of 6)"}]}


{"reactant": "C/C(Cl)=C(/C)Cl.O=NC#CCO", "reactions_kcal_mol": [{"product": "C[C@@]1(Cl)ON=C=C(CO)[C@@]1(C)Cl", "barrier": 29.9, "reaction_energy": -31.3, "error": 0.9, "type": "[4+2] cycloaddition"}]}